Calculated relative energies of isomers, kcal/mol (gas phase, no zero-point energy; best shapes found; machine-learned potential, ±0.6 kcal/mol)

CC1CN=C(N)C1  0.0
CC1CNC(=N)C1  1.6
CC1C=C(N)NC1  13.0
CC(C)CN=C=N  17.9
C=CCC(N)N=C  34.2
C[C@]12CN[C@@]1(N)C2  44.8

C[C@]12CC[C@@]1(F)COC2=N  0.0
C[C@]1(C#N)CC[C@@]1(F)CO  2.6
C[C@]1(C=N)CC[C@@]1(F)C=O  16.6

O=C1CN([SiH3])O[SiH]1O  0.0
O=NCC(=O)[SiH2]O[SiH3]  30.4
O=C(C[N+](=O)[SiH3])[SiH2][O-]  91.0

CC1=NC(=O)NC1(P)Cl  0.0
C=C1N=C(O)NC1(P)Cl  13.5
C=C(N=C=O)C(N)(P)Cl  16.9
C[C@]1(N=C=O)P[C@]1(N)Cl  17.3
NC1(Cl)PC/C1=N\C=O  26.3
NC(P)(Cl)C1=NC(=O)C1  35.0

C=C/C(C)=C(\C)C(F)CF  0.0
C=C(/C(C)=C\C)C(F)CF  0.8
CC1=CC[C@]1(C)[C@@H](F)CF  5.2

C[O+](C)[BH2-]CC=O  0.0
C[BH2-][O+](C)CC=O  8.6
C[BH2-][O+](C)/C=C/O  19.2

O=CC(=O)C1(O)CCN1  0.0
O=C1COOC12CCN2  54.0
O=C(COO)C1=NCC1  67.8

CNC1=NCCC1  0.0
C/N=C1\CCCN1  3.2
C=C/N=C(/C)NC  17.9
C=CN/C(C)=N\C  20.0
C=C(/N=C/C)NC  21.3
C=CNC(=C)NC  25.1
C=C([N-]C)/[NH+]=C\C  60.6

CC(C)=C(C=N)C(=O)O  0.0
CC1(C)OC(=O)/C1=C\N  4.8
CC1(C)OC(O)=C1C=N  28.7

C[C@H]1CO[C@H]([C@H](C)N)C1  0.0
CCC(C)O/C=C(/C)N  10.5
C/C(N)=C/OCC(C)C  12.0
C=C([NH3+])[CH-]OCC(C)C  77.7